Calculated reactions, lowest barriers found (gas phase, electronic energies; products apart; closed-shell steps only; from a machine-learned potential, ±3 kJ/mol)

CC(N)=C=CC(C)(N)F

| product | barrier (kJ/mol) | reaction energy (kJ/mol) |
|---|---|---|
| CC(=N)C=C=C(C)N.F | 163 | +48 |
| C/C(N)=C/[C@H]1N[C@@]1(C)F | 215 | +1 |
| CC(=N)/C=C\C(C)(N)F | 228 | -56 |
| C#CC(C)N.CC(=N)F | 251 | +94 |
| C=C(F)C=C=C(C)N.N | 323 | +93 |
| C.CC(N)=C=CC(=N)F | 445 | +63 |

N=C1C[C@H](Cl)[C@@H](N)NS1

| product | barrier (kJ/mol) | reaction energy (kJ/mol) |
|---|---|---|
| N.N=C1CC(Cl)C=NS1 | 236 | +55 |
| N=CC(Cl)CC(=N)SN | 296 | +44 |
| N=CNSC(=N)CCCl | 393 | +35 |

CC1=C(Br)OCSC1=C=O

| product | barrier (kJ/mol) | reaction energy (kJ/mol) |
|---|---|---|
| C=S.CC(=C=C=O)C(=O)Br | 168 | +143 |
| CC(=C=C=O)C(Br)OC=S | 348 | +83 |
| CC(=O)C1=C=C(Br)OCS1 | 374 | +116 |

C=C(CCC)C1(F)CCN1O

| product | barrier (kJ/mol) | reaction energy (kJ/mol) |
|---|---|---|
| CCC/C(C)=C(\F)CCN=O | 155 | +5 |
| C=C.C=C(C)C1(F)CCN1O | 251 | +103 |
| C=C(CCC)C(F)(CC)N=O | 404 | +2 |